Isomers by computed energy, kJ/mol (gas phase, electronic energies; best shapes found; machine-learned potential, ±3 kJ/mol)

C[C@]1(C(=O)Br)[C@@H](O)[C@@H]1Cl < C[C@]1(Br)C(=O)[C@@H](O)[C@@H]1Cl < C[C@]1(Br)C(O)=C(O)[C@@H]1Cl < C[C@@]1(Br)[C@@H](Cl)[C@@]1(O)C=O
0, 2, 18, 42